Calculated reaction path (electronic energies, gas phase; machine-learned potential, ±0.03 eV)

O=C(OS)SC1=CCO1 → C=CC(=O)SC(=O)OS (ring opening)

Reactant (Å):
O 3.000 -0.473 -1.131
C 1.889 -0.327 -0.709
O 0.761 -0.780 -1.276
S 0.927 -1.745 -2.658
S 1.593 0.569 0.794
C -0.141 0.556 0.905
C -1.081 -0.023 1.665
C -2.074 0.815 0.908
O -0.951 1.385 0.146
H 2.155 -1.322 -2.990
H -1.106 -0.761 2.442
H -2.750 0.286 0.241
H -2.580 1.603 1.459

Transition state (Å), 1.12 eV above it:
O 3.069 -0.344 -1.132
C 1.920 -0.335 -0.793
O 0.878 -0.761 -1.519
S 1.223 -1.493 -3.006
S 1.461 0.266 0.816
C -0.289 0.312 0.776
C -1.156 -0.018 1.786
C -2.268 0.730 1.285
O -0.965 0.879 -0.178
H 2.362 -0.826 -3.245
H -1.114 -0.752 2.570
H -3.271 0.317 1.210
H -2.208 1.808 1.228

Product (Å), at -1.28 eV:
O 3.088 -0.214 -1.032
C 1.931 -0.451 -0.841
O 1.074 -0.968 -1.730
S 1.570 -0.990 -3.345
S 1.190 -0.279 0.773
C -0.496 0.283 0.424
C -1.256 0.387 1.693
C -2.533 0.770 1.681
O -0.916 0.567 -0.661
H 2.852 -1.310 -3.117
H -0.741 0.135 2.610
H -3.100 0.843 2.596
H -3.021 1.010 0.747

Bond lengths, start to saddle to product (Å; atoms in order): C8–O9 1.47, 1.97, 2.85


CO[C@]12CO[C@@]1(Br)CO2 → C=O.COC1=C(Br)OC1 (retro-[2+2] cycloaddition)

Reactant (Å):
C -1.192 -0.176 2.018
O -1.219 0.393 0.711
C -0.115 0.072 -0.002
C 1.268 0.615 0.369
O 1.507 0.937 -1.034
C 0.195 0.562 -1.419
Br -0.747 1.898 -2.391
C 0.087 -0.893 -1.847
O -0.049 -1.292 -0.452
H -0.326 0.188 2.577
H -2.101 0.142 2.514
H -1.161 -1.263 1.961
H 1.985 -0.109 0.744
H 1.247 1.523 0.972
H 0.986 -1.301 -2.307
H -0.810 -1.138 -2.412

Transition state (Å), 2.61 eV above it:
C -1.268 -0.176 1.954
O -1.316 0.361 0.602
C -0.192 0.561 0.059
C 1.225 0.648 0.472
O 1.564 0.989 -0.894
C 0.244 0.626 -1.327
Br -0.532 1.772 -2.624
C 0.162 -0.977 -1.688
O 0.616 -1.669 -0.659
H -0.634 0.456 2.571
H -2.289 -0.169 2.308
H -0.871 -1.185 1.872
H 1.579 -0.367 0.702
H 1.505 1.423 1.184
H 0.695 -1.094 -2.650
H -0.930 -1.041 -1.880

Product (Å), at 0.96 eV:
C -1.426 -0.146 1.731
O -1.410 0.909 0.768
C -0.250 0.988 0.108
C 1.213 0.877 0.470
O 1.520 1.213 -0.933
C 0.142 1.292 -1.132
Br -0.584 1.745 -2.767
C 0.368 -1.756 -1.516
O 0.672 -2.200 -0.434
H -0.666 0.024 2.495
H -2.409 -0.127 2.189
H -1.249 -1.108 1.251
H 1.589 -0.117 0.705
H 1.605 1.646 1.129
H 1.119 -1.346 -2.205
H -0.677 -1.739 -1.857

Changing bonds at start, saddle and product (Å; atoms numbered as listed): C3–O9 1.44, 2.48, 3.36; C6–C8 1.52, 1.65, 3.08


CCN(C#CBr)OC → C=O.CCN=C=CBr (loss of formaldehyde)

Reactant (Å):
C -1.672 -0.038 -0.654
C -0.779 -1.245 -0.405
N 0.578 -0.973 0.065
C 1.369 -0.202 -0.701
C 2.083 0.486 -1.394
Br 3.256 1.363 -2.426
O 0.669 -0.698 1.454
C 0.488 0.677 1.789
H -2.567 -0.355 -1.187
H -1.155 0.699 -1.269
H -1.988 0.438 0.270
H -1.214 -1.921 0.327
H -0.648 -1.802 -1.333
H 1.139 1.315 1.191
H 0.775 0.743 2.834
H -0.548 0.991 1.672

Transition state (Å), 0.88 eV above it:
C -1.700 -0.388 -0.895
C -0.780 -1.520 -0.488
N 0.565 -1.093 -0.104
C 1.199 -0.187 -0.723
C 1.705 0.966 -0.788
Br 3.134 1.971 -1.277
O 0.173 -0.356 1.574
C 0.643 0.880 1.745
H -2.679 -0.785 -1.160
H -1.302 0.151 -1.753
H -1.822 0.311 -0.069
H -1.169 -2.065 0.368
H -0.640 -2.233 -1.302
H 1.177 1.237 0.754
H 1.427 0.955 2.504
H -0.143 1.636 1.848

Product (Å), at -2.10 eV:
C -1.410 -0.338 -1.173
C -0.407 -1.379 -0.727
N 0.925 -0.853 -0.409
C 1.215 0.328 -0.483
C 1.635 1.570 -0.533
Br 2.380 2.259 -2.124
O -1.013 -0.624 2.327
C -0.021 -0.016 2.645
H -2.374 -0.809 -1.353
H -1.082 0.145 -2.093
H -1.545 0.426 -0.409
H -0.744 -1.895 0.171
H -0.254 -2.134 -1.497
H 1.574 2.250 0.297
H 0.782 -0.483 3.234
H 0.123 1.037 2.362

Changing bonds at start, saddle and product (Å; atoms numbered as listed): N3–O7 1.42, 1.87, 3.36; C8–H14 1.09, 1.18, 3.63; C5–H14 2.87, 1.65, 1.08